Computed reactions, easiest found (gas phase, electronic energies; products apart, ions in contact; machine-learned potential)

reaction, barrier, reaction energy (kcal/mol)
CC(C)(N)C(O)=C=O>>CC(C)=N.OC#CO  51.8 ± 0.6  53.2 ± 0.6
CC(C)(N)C(O)=C=O>>CC1(C)NC1(O)C=O  55.8 ± 2.1  -2.7 ± 0.6
CC(C)(N)C(O)=C=O>>C=C(C)N.OC#CO  63.4 ± 0.6  57.0 ± 0.6
CC(C)(N)C(O)=C=O>>C.CC(=N)C(O)=C=O  100.3 ± 0.6  13.4 ± 0.6
CC(P)C(=S)CSN1CN1>>CC(P)C1([S-])CSN2C[NH+]21  23.2 ± 0.7  16.8 ± 0.7
CC(P)C(=S)CSN1CN1>>[CH2-]/[NH+]=N/SCC(=S)C(C)P  34.0 ± 0.7  0.0 ± 0.7
CC(P)C(=S)CSN1CN1>>CC(P)C(=S)CSNC=N  38.6 ± 0.7  -44.0 ± 0.7
CC(P)C(=S)CSN1CN1>>C1N=[NH+]1.CC(P)C(=S)C[S-]  48.7 ± 2.1  46.2 ± 2.1
CC(P)C(=S)CSN1CN1>>C1N=N1.CC(P)C(=S)CS  53.1 ± 2.1  3.6 ± 0.7
CC(P)C(=S)CSN1CN1>>C[C@@H](P)[C@@]1(S)CSN2CN21  66.0 ± 0.7  -6.9 ± 0.7